Computed activation energies (gas phase, no zero-point energy; machine-learned potential, ±0.6 kcal/mol)

From COC1(CCl)N=C[SiH2]1
1. CO/C(CCl)=N/C=[SiH2]; Ea = 28.3 kcal/mol  (ring opening)
2. C=O.ClCC1=NC[SiH2]1; Ea = 43.7 kcal/mol  (loss of formaldehyde)
3. COC1(Cl)CN=C[SiH2]1; Ea = 49.3 kcal/mol
4. C=[N+]1[SiH-]C1(CCl)OC; Ea = 56.7 kcal/mol
5. [C-]#[N+]C([SiH3])(CCl)OC; Ea = 66.0 kcal/mol
6. C#N.COC(=[SiH2])CCl; Ea = 66.3 kcal/mol  (retro-[2+2] cycloaddition)